c1csc(C2CO2)c1 with 8 partners: lowest calculated barriers found (gas phase, no zero-point energy; relative to the pair in contact; products in contact; closed-shell steps only; ±0.6 kcal/mol)

hydroxide: O.[c-]1ccsc1C1CO1, barrier 5.3 kcal/mol, ΔE 1.6 kcal/mol
methoxide: CO.c1csc([C-]2CO2)c1, barrier 9.5 kcal/mol, ΔE 8.2 kcal/mol
fluoride: [O-]CC(F)c1cccs1, barrier 11.8 kcal/mol, ΔE -5.5 kcal/mol
methanethiolate: CSCC([O-])c1cccs1, barrier 12.7 kcal/mol, ΔE -17.1 kcal/mol
acetaldehyde enolate: C=COCC([O-])c1cccs1, barrier 14.2 kcal/mol, ΔE -10.5 kcal/mol
borohydride: B.CC([O-])c1cccs1, barrier 19.1 kcal/mol, ΔE 0.0 kcal/mol
chloride: [O-]CC(Cl)c1cccs1, barrier 21.5 kcal/mol, ΔE 12.3 kcal/mol
bromide: BrOC[CH-]c1cccs1, barrier 64.1 kcal/mol, ΔE 62.0 kcal/mol